Calculated reactions, lowest barriers found (gas phase, no zero-point energy; relative to separate molecules; products apart, ions in contact; closed-shell steps only; from a machine-learned potential)

reaction, reaction energy, barrier (kJ/mol)
CC(=O)CC(C)(O)Cl >> C=C(O)CC(C)=O.Cl  91 ± 2  129 ± 2
CC(=O)CC(C)(O)Cl >> CC(=O)CC(C)=O.Cl  50 ± 2  143 ± 2
CC(=O)CC(C)(O)Cl >> C=C(C)O.CC(=O)Cl  90 ± 2  153 ± 2
CC(=O)CC(C)(O)Cl >> CC(=O)CC(O)CCl  28 ± 2  274 ± 2
CC(=O)CC(C)(O)Cl >> C=C(O)CC(C)(O)Cl  53 ± 2  291 ± 2
ClC1C=CC1.OC/C=C/[SiH3] >> O/C=C/[C@@H]([SiH3])[C@H]1C[C@H](Cl)C1  -132 ± 3  135 ± 3
ClC1C=CC1.OC/C=C/[SiH3] >> OCC[C@@H]([SiH3])[C@@H]1C=C(Cl)C1  -101 ± 3  144 ± 3
ClC1C=CC1.OC/C=C/[SiH3] >> OC[C@@H](C[SiH3])[C@H]1C=C[C@H]1Cl  -99 ± 3  148 ± 3
NOC(O)C1=C(O)N1 >> N=C([C]O)C(O)ON  -50 ± 2  83 ± 2
NOC(O)C1=C(O)N1 >> NO.O=C1N/C1=C\O  -61 ± 2  95 ± 2
NOC(O)C1=C(O)N1 >> NO/C=C1\NC1=O.O  -56 ± 2  119 ± 2
CC1(C=S)CSCO1 >> C/C(=C/S)CSC=O  -28 ± 2  167 ± 2
CC1(C=S)CSCO1 >> C=C(C=S)CSCO  28 ± 2  281 ± 2
CC1(C=S)CSCO1 >> C/C(C=S)=C/SCO  18 ± 2  292 ± 2
CC1(C=S)CSCO1 >> CC(=C=S)CSCO  46 ± 2  299 ± 2
C=CO[C@@]1(Cl)C(=O)N[C@]1(C)Cl >> C=COC1(Cl)C(=O)N=C1C.Cl  96 ± 3  182 ± 3
C=CO[C@@]1(Cl)C(=O)N[C@]1(C)Cl >> C=CO/C(Cl)=C(\C)Cl.N=C=O  43 ± 3  236 ± 3
C=CO[C@@]1(Cl)C(=O)N[C@]1(C)Cl >> CC1(Cl)NC(OCC=O)=C1Cl  97 ± 3  241 ± 3
C=CO[C@@]1(Cl)C(=O)N[C@]1(C)Cl >> C[C@H]1OC2=N[C@](C)(Cl)[C@@]2(Cl)O1  89 ± 3  268 ± 3
C=CO[C@@]1(Cl)C(=O)N[C@]1(C)Cl >> C=CO[C@@]1(Cl)C(O)=N[C@]1(C)Cl  62 ± 3  272 ± 3
CPCC(C)NN >> C=CCPC.NN  89 ± 2  303 ± 2
CPCC(C)NN >> CC1CP(C)N1.N  -74 ± 2  306 ± 9
CPCC(C)NN >> CPCC(C)=N.N  -72 ± 2  311 ± 2
CPCC(C)NN >> C.CPC/C=N/N  35 ± 2  358 ± 9
CPCC(C)NN >> C.CP/C=C/NN  57 ± 2  432 ± 2
[O-]/C=C\CCO >> O/C=C\[CH-]CO  150 ± 1  184 ± 1
[O-]/C=C\CCO >> C1=COCC1.[OH-]  149 ± 1  343 ± 1
C/N=C1\OC1(C)C(=O)F >> CN1C(=O)C1(C)C(=O)F  -32 ± 3  127 ± 9
C/N=C1\OC1(C)C(=O)F >> C=C(C(=O)F)/C(O)=N/C  -91 ± 3  227 ± 3